[1,3] shift of a group: 6 computed examples (gas phase, no zero-point energy; closed-shell steps only; from a machine-learned potential)

(barrier, reaction energy; kcal/mol)
CN/C=C/C(C)Br>>C/C=C\C(Br)NC  23.1 ± 0.5  1.5 ± 0.5
NSC=C=C1CON=C1Cl>>N/C(C=S)=C1/CON=C1Cl  42.8 ± 0.7  -28.0 ± 0.7
C=C(O)C(C)(F)[SiH3]>>C/C(F)=C(/O)C[SiH3]  48.4 ± 0.5  -5.5 ± 0.5
C/C=C(\Cl)[S+](C)[BH2-]/N=C/Cl>>C/C=C(\Cl)S[BH2-]/[N+](C)=C/Cl  54.6 ± 0.7  -11.7 ± 0.7
C[O+]([BH2-]O)Cc1cccs1>>C[OH+][BH2-]OCc1cccs1  60.1 ± 0.7  2.3 ± 0.7
C=C/C=C(/C)OC(=C)C>>C=CC(C(=C)C)C(C)=O  72.4 ± 0.4  -11.7 ± 0.4